Calculated reaction energies (gas phase, no zero-point energy; products apart; closed-shell steps only)

reaction, reaction energy (kJ/mol)
NC1=CCCC1=S>>N=C1[C@@H]2CC[C@]12S  +220 ± 2
NC1=CCCC1=S>>NC1=CCC=C1S  +36 ± 2
NC1=CCCC1=S>>NC1=C(S)CC=C1  +30 ± 2
NC1=CCCC1=S>>[NH2+]=C1CCC=C1[S-]  +47 ± 2
NC1=CCCC1=S>>N=C1CCCC1=S  +29 ± 2
NC1=CCCC1=S>>N=C=CCC[C]S  +352 ± 2
NC1=CCCC1=S>>C/C=C\C(N)=C=S  +147 ± 2
C=C(F)C(=S)C(C)(N)O>>C=C(F)C(=S)C(C)=O.N  +33 ± 3
C=C(F)C(=S)C(C)(N)O>>CC(F)=C=S.CC(N)=O  +32 ± 3
C=C(F)C(=S)C(C)(N)O>>C=C(F)C(=S)C(C)=N.O  +48 ± 3
C=C(F)C(=S)C(C)(N)O>>C=C(F)C=S.CC(N)=O  -10 ± 3
C=C(F)C(=S)C(C)(N)O>>C=C(N)O.CC(F)=C=S  +131 ± 3
C=C(F)C(=S)C(C)(N)O>>C.C=C(F)C(=S)C(=N)O  +39 ± 3
CCS[C@@H]1CC[C@H]1CC>>C=CCC.C=CSCC  +92 ± 3
C=C(O)C(C)=N>>CC1=C(O)CN1  +123 ± 2
C=C(O)C(C)=N>>CC(=N)C(C)=O  -22 ± 2
C=C(O)C(C)=N>>C=C(N)C(=C)O  +39 ± 2
C=C(O)C(C)=N>>CC1=NC1(C)O  +101 ± 2
C=C(O)C(C)=N>>C#CC(C)=N.O  +154 ± 2
C=C(O)C(C)=N>>C.C=C(O)C#N  +64 ± 2
OC1(SS)CCNC1>>O=C1CCNC1.SS  +56 ± 2
OC1(SS)CCNC1>>OC1=CNCC1.SS  +107 ± 2
OC1(SS)CCNC1>>OC1(SS)[CH-]C[NH2+]C1  +272 ± 2
OC1(SS)CCNC1>>O.SSC1=CCNC1  +62 ± 2
OC1(SS)CCNC1>>CCNCC(=O)SS  -3 ± 2
OC1(SS)CCNC1>>CNCCC(=O)SS  +7 ± 2
C=C(SC)C(O)=C=C=N>>C/[S+]=C1/CC([NH-])=C=C1O  +52 ± 9
C=C(SC)C(O)=C=C=N>>C=C(SC)C(=O)C=C=N  -87 ± 3
C=C(SC)C(O)=C=C=N>>C=C(SC)C(=O)C#CN  -26 ± 3
C=C(SC)C(O)=C=C=N>>C=C(C#CC#N)SC.O  -16 ± 3
C=C(SC)C(O)=C=C=N>>C=C(SC)/C(O)=C\C#N  -157 ± 3